Computed reactions, easiest found (gas phase, no zero-point energy; reactants and products apart; from a machine-learned potential, ±0.9 kcal/mol)

C/N=C(\C)CC#COC
- C=NC1(C)C/C1=C\OC: reaction energy -0.5 kcal/mol   barrier 53.8 kcal/mol
- CN/C(C)=C/C#COC: reaction energy -2.9 kcal/mol   barrier 57.8 kcal/mol


CC(=O)OC(=O)CBr.c1cc[nH]c1
- C1=CCN=C1.C=C(O)OC(=O)CBr: reaction energy 35.0 kcal/mol   barrier 40.9 kcal/mol
- CC(=O)O[C@](O)(CBr)[C@@H]1C=CN=C1: reaction energy 6.2 kcal/mol   barrier 50.6 kcal/mol
- CC(=O)OC(=O)[C@H](Br)[C@H]1C=CCN1: reaction energy 3.6 kcal/mol   barrier 51.9 kcal/mol
- CC(=O)OC(O)(CBr)n1cccc1: reaction energy -10.5 kcal/mol   barrier 55.0 kcal/mol


CC#CCB([S-])C#[O+]
- CC#CCC(=O)B=S: reaction energy 4.7 kcal/mol   barrier 40.9 kcal/mol